[1,3] hydrogen shift, calculated (gas phase, electronic energies; closed-shell steps only)

reaction energy, barrier in kcal/mol
NPC1(N=O)CC1=O>>[NH2+]=PC1(N[O-])CC1=O  +11.5 ± 2.1  25.9 ± 0.6
O=C1CCC(Cl)CO1>>OC1=CCC(Cl)CO1  +16.4 ± 0.6  69.7 ± 0.6
O/C=N/C[Si](F)(Br)NO>>O=CNC[Si](F)(Br)NO  -15.6 ± 0.6  37.2 ± 0.6
CCPC(=O)Br>>CC/P=C(/O)Br  +18.7 ± 0.4  58.2 ± 0.4
CC(=O)CN=C=S>>C/C(O)=C\N=C=S  +6.4 ± 0.5  63.7 ± 0.5
C=C=C(Cl)C(C=N)CC>>C=C=C(Cl)/C(=C\N)CC  -2.3 ± 0.6  66.5 ± 0.6